Computed reactions and their energies (gas phase, no zero-point energy; products apart; closed-shell steps only; ±0.6 kcal/mol)

{
  "reactant": "CC(=S)[Si]1(O)CCCC1",
  "reactions_kcal_mol": [
    {
      "product": "C=C(S)[Si]1(O)CCCC1",
      "reaction_energy": 3,
      "type": "[1,3] hydrogen shift"
    },
    {
      "product": "CCCC[Si](=O)C(C)=S",
      "reaction_energy": 33
    },
    {
      "product": "C.S=C1O[Si]12CCCC2",
      "reaction_energy": 44,
      "type": "loss of methane"
    },
    {
      "product": "C=CC[Si](C)(O)C(C)=S",
      "reaction_energy": 11
    },
    {
      "product": "CC=S.O[Si]1=CCCC1",
      "reaction_energy": 62
    }
  ]
}